Calculated reactions, lowest barriers found (gas phase, no zero-point energy; reactants and products apart; closed-shell steps only; from a machine-learned potential)

From CN=[N+]=[N-].COOCC(C)=O

| product | barrier (kcal/mol) | reaction energy (kcal/mol) |
|---|---|---|
| COOCC1(C)ON=NN1C | 27.6 ± 0.8 | 5.2 ± 0.8 |
| COOCC1(C)N=NN(C)O1 | 35.1 ± 0.8 | 14.6 ± 0.8 |

---

From BC.COOC

| product | barrier (kcal/mol) | reaction energy (kcal/mol) |
|---|---|---|
| CBCOOC.[H][H] | 22.0 ± 0.4 | 1.1 ± 0.4 |
| BCOOC.C | 32.8 ± 0.4 | -2.3 ± 0.4 |
| C=O.C[BH2-][OH+]C | 39.8 ± 2.0 | -59.0 ± 0.4 |

---

From COOCC(N)=O.O=[N+]([O-])O

| product | barrier (kcal/mol) | reaction energy (kcal/mol) |
|---|---|---|
| C=O.NC(=O)CO.O=[N+]([O-])O | 43.0 ± 0.9 | -46.4 ± 0.8 |

---

From C=[N+](C)[O-].COOCS(C)(=O)=O

| product | barrier (kcal/mol) | reaction energy (kcal/mol) |
|---|---|---|
| C=O.CN(O)COCS(C)(=O)=O | 29.9 ± 0.9 | -60.7 ± 0.8 |
| C=[N+](C)[O-].CO.CS(=O)(=O)C=O | 33.2 ± 0.9 | -43.2 ± 0.8 |
| COOCS1(C)(=O)OCN(C)O1 | 45.7 ± 0.9 | 29.6 ± 0.9 |

---

From COOC.O=[O+][O-]

| product | barrier (kcal/mol) | reaction energy (kcal/mol) |
|---|---|---|
| COOCOOO | 19.9 ± 2.0 | -48.7 ± 0.3 |

---

From C=C(C)COOC.Oc1ccccc1

| product | barrier (kcal/mol) | reaction energy (kcal/mol) |
|---|---|---|
| COOC[C@]1(C)C[C@@H]2C=C[C@@]1(O)C=C2 | 35.3 ± 0.6 | 5.1 ± 0.6 |